Easiest reactions found, calculated (electronic energies, gas phase; reactants and products apart; closed-shell steps only)

C/C(PO)=C(\C)C(O)P

| product | reaction energy (kJ/mol) | barrier (kJ/mol) | kind |
|---|---|---|---|
| C/C(C=P)=C(\C)PO.O | +22 ± 3 | 210 ± 3 | loss of water |
| C[C@@H](PO)[C@@]1(C)P[C@@H]1O | -9 ± 3 | 224 ± 3 |  |
| C/C(=[PH+]/[O-])[C@@H](C)[C@@H](O)P | +16 ± 3 | 233 ± 3 |  |
| C[C@@H]([C@H](O)P)[C@@]1(C)OP1 | +51 ± 3 | 286 ± 3 |  |

---

CCC=C=S.C[C-]1[S+]2OC12O

| product | reaction energy (kJ/mol) | barrier (kJ/mol) | kind |
|---|---|---|---|
| CC/C=C1\S[S+]1/C(C)=C(\[O-])O | -184 ± 3 | -5 ± 3 |  |
| CCCC(=S)C1(C)SOC1=O | -227 ± 3 | 55 ± 3 |  |

---

CC1(N=C=O)CSC1

| product | reaction energy (kJ/mol) | barrier (kJ/mol) | kind |
|---|---|---|---|
| CC1(CN=C=O)CS1 | -2 ± 2 | 233 ± 2 |  |
| C=C1CSC1.N#CO | +197 ± 2 | 246 ± 2 |  |
| CC1=CSC1.N#CO | +186 ± 2 | 255 ± 2 |  |
| CC12CSC(=O)N1C2 | +23 ± 2 | 265 ± 2 |  |
| C=C1CSC1.N=C=O | +94 ± 2 | 271 ± 2 | loss of isocyanic acid |
| CC1=CSC1.N=C=O | +83 ± 2 | 293 ± 2 | loss of isocyanic acid |
| CC1=NC(=O)CSC1 | -17 ± 2 | 306 ± 2 | [1,3] shift of a group |

---

C1=NC[C@@H]2O[C@H]12

| product | reaction energy (kJ/mol) | barrier (kJ/mol) | kind |
|---|---|---|---|
| C=N/C=C\C=O | -27 ± 2 | 190 ± 9 |  |
| OC1C=CN=C1 | -47 ± 2 | 265 ± 9 |  |
| C1=COCC=N1 | -36 ± 2 | 272 ± 9 |  |
| C1=COC=CN1 | -16 ± 2 | 302 ± 2 |  |

---

C=NN(/C=C/C)C(N)(F)S

| product | reaction energy (kJ/mol) | barrier (kJ/mol) | kind |
|---|---|---|---|
| C=NN(/C=C/C)C(=N)S.F | +23 ± 3 | 120 ± 3 | loss of hydrogen fluoride |
| C=NN(/C=C/C)C(N)=S.F | -12 ± 3 | 121 ± 3 | loss of hydrogen fluoride |
| C=N/N=C/CC.NC(F)=S | -14 ± 3 | 134 ± 3 |  |
| C#N.CC/C=N/C(N)(F)S | -81 ± 3 | 137 ± 3 | loss of hydrogen cyanide |
| C/C=C/N1NCSC1(N)F | -57 ± 3 | 137 ± 3 |  |
| C=NN(/C=C/C)C([NH3+])(F)[S-] | +66 ± 3 | 140 ± 3 | [1,3] hydrogen shift |
| C=NN/C=C/C.NC(F)=S | +15 ± 3 | 149 ± 3 |  |
| C=NN(/C=C/C)C(=N)F.S | +41 ± 3 | 152 ± 3 | loss of hydrogen sulfide |
| C#N.CC/C=N\C(N)(F)S | -65 ± 3 | 185 ± 3 | loss of hydrogen cyanide |
| C=N/N=C/CC.N=C(F)S | +29 ± 3 | 187 ± 3 |  |

---

CCC[C@@H](N)[C@@H](C)CF

| product | reaction energy (kJ/mol) | barrier (kJ/mol) | kind |
|---|---|---|---|
| C=C(C)C(N)CCC.F | +44 ± 3 | 267 ± 3 | loss of hydrogen fluoride |
| CC/C=C/C(C)CF.N | +58 ± 3 | 317 ± 3 | loss of ammonia |
| CC/C=C\C(C)CF.N | +64 ± 3 | 318 ± 3 | loss of ammonia |
| C=CCF.CCC[CH-][NH3+] | +394 ± 3 | 379 ± 3 |  |
| CC(C=N)CF.CCC | +71 ± 3 | 430 ± 3 |  |
| CC/C=C\N.CCCF | +82 ± 3 | 435 ± 3 |  |

---

C=CNC(O)CCC

| product | reaction energy (kJ/mol) | barrier (kJ/mol) | kind |
|---|---|---|---|
| CC=N.CCCC=O | +45 ± 2 | 149 ± 2 |  |
| C=CN.CCCC=O | +58 ± 2 | 191 ± 2 |  |
| C=C/N=C/CCC.O | +51 ± 2 | 244 ± 2 | loss of water |
| C=CN/C=C/CC.O | +63 ± 2 | 254 ± 2 | loss of water |
| C=CNC=O.CCC | +2 ± 2 | 345 ± 2 |  |
| CCCC1NCCO1 | -15 ± 2 | 359 ± 2 |  |
| C=C/N=C\O.CCC | +61 ± 2 | 424 ± 2 |  |

---

C=C(CS)OC.C=C=C1CC1F

| product | reaction energy (kJ/mol) | barrier (kJ/mol) | kind |
|---|---|---|---|
| C#C[C@@]1(C[C@H](CS)OC)C[C@H]1F | -123 ± 4 | 142 ± 4 | addition |
| CO[C@@]1(CS)CC#CC[C@H](F)C1 | -148 ± 4 | 235 ± 4 |  |

---

CNC/C(O)=C(/C)O

| product | reaction energy (kJ/mol) | barrier (kJ/mol) | kind |
|---|---|---|---|
| C=C(O)C(C)=O.CN | +7 ± 2 | 122 ± 2 | loss of methylamine |
| CNCC(O)C(C)=O | -42 ± 2 | 197 ± 2 |  |
| C=C(O)C(=O)CNC.[H][H] | +100 ± 2 | 262 ± 2 | loss of hydrogen |
| CNCC(=O)C(C)O | -36 ± 2 | 265 ± 2 |  |
| C=C(O)C(=C)O.CN | +72 ± 2 | 301 ± 2 | loss of methylamine |
| CC(O)=C=O.CNC | +137 ± 2 | 416 ± 2 | loss of dimethylamine |

---

C/C(S)=N/N.[SiH3]/C=C1\CN1

| product | reaction energy (kJ/mol) | barrier (kJ/mol) | kind |
|---|---|---|---|
| CC(=S)N(N)C1(C[SiH3])CN1 | -140 ± 3 | 90 ± 3 | addition |
| C[C@@](S)(NN)[C@H]([SiH3])C1=CN1 | +98 ± 3 | 230 ± 3 | addition |
| C[C@@H](S)N(N)[C@@H]([SiH3])C1=CN1 | +125 ± 3 | 258 ± 3 | addition |

---

C#COC[C@@H](C)C(=C)[C@@H](C)F

| product | reaction energy (kJ/mol) | barrier (kJ/mol) | kind |
|---|---|---|---|
| C=C(C)C(=C)C(C)F.C=C=O | -90 ± 3 | 141 ± 3 | loss of ketene |

---

N=C1COCOC1(N)Br

| product | reaction energy (kJ/mol) | barrier (kJ/mol) | kind |
|---|---|---|---|
| Br.N=C1COCOC1=N | +75 ± 3 | 69 ± 3 | loss of hydrogen bromide |
| N=C(COCBr)C(N)=O | -52 ± 3 | 154 ± 3 |  |
| N=C(Br)C1(N)COCO1 | +16 ± 3 | 244 ± 3 |  |
| N/C(Br)=C(\N)COC=O | -28 ± 3 | 264 ± 3 |  |
| C=C(N)C(N)(Br)OC=O | -30 ± 3 | 293 ± 3 |  |